Calculated reactions, lowest barriers found (gas phase, electronic energies; products apart; closed-shell steps only; from a machine-learned potential, ±3 kJ/mol)

From COCc1ccc(C#N)cc1
  C=C1C=CC(C#N)=CC1.C=O   Ea = 273 kJ/mol, reaction energy 166 kJ/mol  (loss of formaldehyde)
  N#CC1=CC2COCC2=CC1   Ea = 384 kJ/mol, reaction energy 71 kJ/mol